Calculated reactions, lowest barriers found (gas phase, no zero-point energy; relative to separate molecules; products apart, ions in contact; closed-shell steps only; machine-learned potential)

# CC1=CCCC1C=O

| product | barrier (kcal/mol) | reaction energy (kcal/mol) | kind |
|---|---|---|---|
| C[C@@]12C=CC[C@@H]1[C@@H]2O | 48.8 ± 0.3 | 18.0 ± 0.3 |  |
| C=O.CC1=CCC=C1 | 59.7 ± 0.4 | 27.1 ± 0.3 | loss of formaldehyde |
| C=C1[C@H]2CC[C@@H]1[C@H]2O | 60.7 ± 0.3 | 27.3 ± 0.3 |  |
| CC1=CCC/C1=C/O | 69.8 ± 0.4 | 5.6 ± 0.3 | [1,3] hydrogen shift |

# C#CC1=C(F)C(=S)C1

| product | barrier (kcal/mol) | reaction energy (kcal/mol) | kind |
|---|---|---|---|
| C#CC(=C)C(F)=C=S | 33.9 ± 0.6 | 8.6 ± 0.6 | ring opening |
| C#CC1=C[C@@H]2S[C@]12F | 74.1 ± 2.1 | 22.3 ± 0.6 |  |
| C#CC1=CC(S)=C1F | 83.4 ± 0.6 | 41.1 ± 0.6 | [1,5] hydrogen shift |
| C=C=C1[C@@H]2C(=S)[C@]12F | 84.7 ± 0.6 | 33.8 ± 0.6 |  |
| FC(=C=S)C1=C=CC1 | 94.0 ± 2.3 | 66.6 ± 2.1 | [1,5] shift of a group |

# CC(C)=C(O)NO

| product | barrier (kcal/mol) | reaction energy (kcal/mol) | kind |
|---|---|---|---|
| C=C(C)C(=N)O.O | 34.9 ± 2.1 | -37.2 ± 0.5 | loss of water |
| CC(C)=C([O-])[NH2+]O | 39.7 ± 0.5 | 14.5 ± 0.5 | [1,3] hydrogen shift |
| CC(C)C(=O)NO | 50.6 ± 0.5 | -22.8 ± 0.5 | [1,3] hydrogen shift |
| CC(C)/C(O)=N/O | 54.2 ± 0.5 | -21.1 ± 0.5 | [1,3] hydrogen shift |
| CC(C)C1(O)NO1 | 57.1 ± 0.5 | -2.4 ± 0.5 |  |
| CC(C)=C=NO.O | 67.9 ± 0.5 | 18.6 ± 0.5 | loss of water |

# C1N=NCOO1.C[SiH2]SBO

| product | barrier (kcal/mol) | reaction energy (kcal/mol) | kind |
|---|---|---|---|
| C[SiH2]SN1COOCN1BO | 30.1 ± 0.8 | -16.5 ± 0.8 |  |

# CC1=CC(F)=C=N1

| product | barrier (kcal/mol) | reaction energy (kcal/mol) | kind |
|---|---|---|---|
| C=C1C=C(F)C=N1 | 64.1 ± 2.1 | -69.2 ± 2.1 | [1,5] hydrogen shift |

# C=N/C(C)=C(/F)C(C)O

| product | barrier (kcal/mol) | reaction energy (kcal/mol) | kind |
|---|---|---|---|
| C/N=C(C)\C(F)=C(/C)O | 38.9 ± 0.7 | -2.4 ± 0.6 | [1,5] hydrogen shift |
| CC1=C(F)C(C)OCN1 | 54.9 ± 0.7 | -10.1 ± 0.6 |  |
| CC/N=C(C)\C(F)=C\O | 65.9 ± 0.6 | 0.8 ± 0.6 | [1,5] shift of a group |
| C=C/C(F)=C(/C)N=C.O | 71.3 ± 0.6 | 14.9 ± 0.6 | loss of water |
| C=NC(C)=C=C(C)O.F | 82.6 ± 0.6 | 25.0 ± 0.6 | loss of hydrogen fluoride |

# C/C=C(\N)CC1=C([C]ON)C1

| product | barrier (kcal/mol) | reaction energy (kcal/mol) | kind |
|---|---|---|---|
| C=C[C@@]1(N)C[C@@]12C[C@@H]2[C]ON | 49.0 ± 0.8 | -8.6 ± 0.8 |  |

# C[C@@H](O)[C@@H](F)N(O)S

| product | barrier (kcal/mol) | reaction energy (kcal/mol) | kind |
|---|---|---|---|
| C[C@@H](O)[C@@H](F)N=S.O | 47.5 ± 0.6 | -7.4 ± 2.1 | loss of water |
| C[C@@H](O)[C@@H](F)N=O.S | 59.4 ± 0.6 | 18.1 ± 0.6 | loss of hydrogen sulfide |
| C=CC(F)N(O)S.O | 82.8 ± 0.6 | 17.7 ± 0.6 | loss of water |

# O=C1CCCC(=S)C1=O

| product | barrier (kcal/mol) | reaction energy (kcal/mol) | kind |
|---|---|---|---|
| C=CC(=O)C(=O)C(=C)S | 63.7 ± 0.6 | 13.1 ± 0.6 |  |
| O=C1C(=S)CCC=C1O | 68.7 ± 0.6 | -5.7 ± 0.6 | [1,3] hydrogen shift |
| O=C=C(O)CCC=C=S | 69.5 ± 0.7 | 38.9 ± 0.6 |  |
| O=C1CCC=C2SC12O | 74.3 ± 0.6 | 23.2 ± 0.6 |  |
| C=CCC(=S)C(=O)C=O | 75.5 ± 0.6 | 22.3 ± 0.6 |  |
| C=CCC(=S)C(O)=C=O | 75.8 ± 0.6 | 22.5 ± 0.6 |  |

# N=NCC1CC1.NC(=S)/N=C/P

| product | barrier (kcal/mol) | reaction energy (kcal/mol) | kind |
|---|---|---|---|
| NC1=NC(P)N(CC2CC2)NS1 | 12.3 ± 0.8 | -14.2 ± 0.8 | [4+2] cycloaddition |
| N/C([S-])=N/C=P.N=[NH+]CC1CC1 | 20.3 ± 0.8 | 12.2 ± 0.8 | hydrogen transfer between molecules |
| N/C([S-])=N/C=P.[NH2+]=NCC1CC1 | 28.9 ± 0.8 | 11.3 ± 0.8 | hydrogen transfer between molecules |
| NC(/N=C/P)SN/N=C/C1CC1 | 43.1 ± 0.8 | 1.2 ± 0.8 | addition |
| N=N[C@@H](C1CC1)[C@@H](P)/N=C(/N)S | 45.9 ± 0.9 | -14.3 ± 0.8 | addition |

# C=C(C)[C@@H]1C2=C[C@@]21N

| product | barrier (kcal/mol) | reaction energy (kcal/mol) | kind |
|---|---|---|---|
| C#CC([C]N)C(=C)C | 27.5 ± 0.6 | -1.5 ± 0.6 |  |
| C=C(C)C=C=C[C]N | 28.5 ± 0.7 | -8.3 ± 0.6 |  |

# C=CC1SN1C.O=CCC(=S)Cl

| product | barrier (kcal/mol) | reaction energy (kcal/mol) | kind |
|---|---|---|---|
| CN1SC1CCO/C=C/C(=S)Cl | 34.5 ± 0.8 | -15.8 ± 0.8 | addition |